[3+2] cycloaddition: 15 computed examples (gas phase, no zero-point energy; relative to separate molecules; closed-shell steps only)

(barrier, reaction energy; kcal/mol)
Fc1ccccn1.[N-]=[N+]=N | FC1=C[C@H]2NN=N[C@H]2C=N1 | 36.0 ± 0.7 | +12.2 ± 0.7
C=Cc1ccccn1.O=[O+][O-] | c1ccc(C2COOO2)nc1 | 2.8 ± 0.8 | -53.8 ± 0.8
Brc1ccccn1.O=[O+][O-] | Br[C@]12N=CC=C[C@H]1OOO2 | 16.0 ± 0.7 | -24.7 ± 0.7
C=[N+](C)[O-].N#Cc1ccccn1 | CN1CN2C(C#N)=CC=CC2O1 | 23.7 ± 0.9 | +0.6 ± 1.0
C=[N+](C)[O-].Sc1ccccn1 | CN1C[C@H]2C=CC=N[C@@]2(S)O1 | 28.2 ± 2.2 | -0.1 ± 0.8
Nc1ccc(-c2ccccn2)cc1.O=[N+]([O-])O | N[C@]12C=CC(c3ccccn3)=C[C@H]1ON(O)O2 | 44.3 ± 1.2 | +23.9 ± 1.2
CN=[N+]=[N-].c1ccc(C2CO2)nc1 | CN1N=N[C@H]2C=C([C@H]3CO3)N=C[C@H]21 | 33.8 ± 0.9 | +6.8 ± 0.9
C=[N+](C)[O-].O=Cc1ccccn1 | CN1C[C@H]2C=NC(C=O)=C[C@H]2O1 | 22.7 ± 0.9 | +2.1 ± 0.9
C=[N+](C)[O-].FC(F)(F)c1ccccn1 | CN1C[C@H]2C=NC(C(F)(F)F)=C[C@H]2O1 | 23.4 ± 1.0 | +0.3 ± 1.0
FC(F)(F)Oc1ccccn1.[N-]=[N+]=N | FC(F)(F)O[C@]12N=CC=C[C@H]1NN=N2 | 40.9 ± 1.0 | +12.4 ± 1.0
C=[O+][O-].Sc1ccccn1 | SC1=CC=CC2OOCN12 | -1.3 ± 0.7 | -29.2 ± 0.7
O=[O+][O-].Sc1ccccn1 | SC1=C[C@H]2OOO[C@H]2C=N1 | 13.4 ± 2.0 | -19.7 ± 2.1
C#[N+][O-].O=C(O)c1ccccn1 | O=C(O)C1=CC=CC2ON=CN12 | 19.7 ± 0.9 | -11.4 ± 0.9
C#[N+][O-].C=CCc1ccccn1 | C1=NOC(Cc2ccccn2)C1 | 10.6 ± 0.8 | -49.3 ± 0.8
Brc1ccccn1.C#[N+][O-] | BrC1=CC=CC2ON=CN12 | 17.4 ± 0.8 | -11.3 ± 0.7